Calculated barriers for different R in [R]CC(=O)F with dimethylamine (gas phase, no zero-point energy; reactants and products apart; closed-shell steps only; lowest routes found; machine-learned potential, ±3 kJ/mol)

R = aminomethyl: CNC.NCCC(=O)F → CCN.CN(C)C(=O)F

| R | barrier (kJ/mol) | reaction energy (kJ/mol) |
|---|---|---|
| difluoromethyl | 259 | -65 |
| aminomethyl | 308 | -41 |
| trimethylsilyl | 283 | -39 |
| H | 283 | -55 |
| hydroxy | 271 | -43 |